Computed reactant, transition state and product (gas phase, no zero-point energy; ±3 kJ/mol)

CCOC(N)CCC(C)=O → CC(=O)CCC=N.CCO (loss of ethanol)

Start (Å)
C -1.410 2.165 -1.981
C -0.135 1.506 -2.470
O -0.055 0.145 -2.079
C 0.413 -0.041 -0.748
N 1.852 -0.053 -0.638
C -0.167 -1.365 -0.286
C 0.168 -1.694 1.157
C -0.481 -0.769 2.164
C -0.064 -0.955 3.601
O -1.292 0.072 1.843
H -1.448 3.205 -2.306
H -2.274 1.642 -2.384
H -1.478 2.146 -0.893
H 0.746 2.055 -2.117
H -0.102 1.508 -3.558
H 0.041 0.765 -0.114
H 2.237 -0.698 -1.316
H 2.243 0.859 -0.831
H -1.247 -1.320 -0.422
H 0.216 -2.147 -0.943
H -0.159 -2.708 1.407
H 1.246 -1.671 1.320
H -0.602 -0.257 4.235
H 1.009 -0.792 3.694
H -0.263 -1.978 3.920

Saddle point (Å), 235 kJ/mol above the start
C -1.488 1.778 -2.396
C -0.053 1.384 -2.672
O 0.195 0.065 -2.199
C 0.598 -0.001 -0.474
N 1.933 -0.144 -0.715
C -0.154 -1.235 -0.070
C 0.162 -1.593 1.375
C -0.384 -0.603 2.380
C -0.046 -0.864 3.825
O -1.053 0.350 2.044
H -1.683 2.784 -2.765
H -2.168 1.087 -2.890
H -1.695 1.757 -1.327
H 0.643 2.081 -2.190
H 0.153 1.396 -3.742
H 0.193 0.932 -0.086
H 1.356 -0.137 -1.960
H 2.395 0.757 -0.630
H -1.223 -1.079 -0.198
H 0.167 -2.047 -0.721
H -0.247 -2.575 1.625
H 1.244 -1.668 1.515
H -0.550 -0.143 4.459
H 1.033 -0.788 3.964
H -0.335 -1.877 4.105

Product (Å), 38 kJ/mol from the start
C -1.392 -0.918 -3.929
C -0.308 -0.088 -3.282
O 0.375 -0.896 -2.343
C 0.973 1.338 0.373
N 1.685 1.030 -0.639
C -0.341 0.665 0.619
C -0.242 -0.352 1.753
C 0.001 0.270 3.111
C 0.229 -0.684 4.254
O 0.014 1.472 3.270
H -1.930 -0.333 -4.674
H -0.958 -1.790 -4.416
H -2.102 -1.263 -3.178
H -0.749 0.785 -2.788
H 0.382 0.287 -4.045
H 1.292 2.072 1.111
H 0.968 -0.315 -1.839
H 2.554 1.560 -0.647
H -1.082 1.419 0.886
H -0.649 0.153 -0.290
H -1.166 -0.931 1.822
H 0.547 -1.081 1.551
H 0.189 -0.149 5.197
H 1.212 -1.145 4.141
H -0.507 -1.488 4.241

Bond lengths, start to saddle to product (Å; atoms in order): O3–C4 1.42, 1.77, 3.57; N5–H17 1.01, 1.37, 1.94; O3–H17 2.56, 1.20, 0.97